Computed barriers and reaction energies (electronic energies, gas phase; products apart; closed-shell steps only; machine-learned potential)

reactant: C=NC1=C[C:1](O)(S)[CH2:2]1
product: C=NC(/C=[C:1](/O)S)=[CH2:2]
bonds: broken C1–C2
barrier: 31.4 ± 0.6 kcal/mol
reaction energy: -8.1 ± 0.6 kcal/mol

reactant: C=NC1=C[C:1](O)(S)[CH2:2]1
product: C=NC(/C=[C:1](\O)S)=[CH2:2]
bonds: broken C1–C2
barrier: 38.9 ± 0.6 kcal/mol
reaction energy: -13.4 ± 0.6 kcal/mol

reactant: C=NC1=C[C:1]([OH:2])([SH:3])C1
product: C=NC1=C[C:1](=[S:3])C1.[OH2:2]
bonds: broken C1–O2, S3–H4; formed O2–H4
barrier: 40.8 ± 0.6 kcal/mol
reaction energy: 6.3 ± 0.6 kcal/mol

reactant: C=NC1=C[C:1]([OH:2])([SH:3])C1
product: C=NC1=C[C:1](=[O:2])C1.[SH2:3]
bonds: broken C1–S3, O2–H4; formed S3–H4
barrier: 42.2 ± 0.6 kcal/mol
reaction energy: 5.3 ± 0.6 kcal/mol

reactant: C=NC1=[CH:1]C(O)([SH:2])C1
product: C=[N+]=C1CC(O)([S-:2])[CH2:1]1
bonds: broken S2–H3; formed C1–H3
barrier: 49.0 ± 2.1 kcal/mol
reaction energy: 38.9 ± 2.1 kcal/mol

---

reactant: C[C@H:1]1[N:2](C)[C@:3]1(C)CN
product: C/[C:1](=[N:2]\C)[CH:3](C)CN
bonds: broken C1–H4, N2–C3; formed C3–H4
barrier: 59.8 ± 2.1 kcal/mol
reaction energy: -17.9 ± 0.6 kcal/mol

reactant: C[C@H]1[N:1]([CH3:2])[C@:3]1(C)CN
product: C[C@@H]([N:1]=[CH2:2])[C@@H:3](C)CN
bonds: broken N1–C3, C2–H4; formed C3–H4
barrier: 64.5 ± 2.1 kcal/mol
reaction energy: -13.1 ± 0.6 kcal/mol

---

reactant: FC1=C(F)[NH:3]O[CH:1]1[Cl:2]
product: Fc1c(F)[n:3]o[cH:1]1.[ClH:2]
bonds: broken C1–Cl2, N3–H4; formed Cl2–H4
barrier: 25.4 ± 0.6 kcal/mol
reaction energy: -12.9 ± 0.6 kcal/mol

reactant: FC1=[C:1](F)NO[CH:2]1[Cl:3]
product: FC1=[CH:2]ON[C:1]1(F)[Cl:3]
bonds: broken C2–Cl3; formed C1–Cl3
barrier: 25.9 ± 0.6 kcal/mol
reaction energy: -5.8 ± 0.6 kcal/mol

reactant: FC1=[C:1](F)[CH:2]([Cl:3])[O:4][NH:5]1
product: FC([C:1](F)([CH:2]=[O:4])[Cl:3])=[NH:5]
bonds: broken C2–Cl3, O4–N5; formed C1–Cl3
barrier: 31.7 ± 2.1 kcal/mol
reaction energy: -47.1 ± 0.6 kcal/mol

reactant: FC1=[C:1](F)C(Cl)[O:2][NH:3]1
product: FC([C@:1]1(F)[C@H](Cl)[O:2]1)=[NH:3]
bonds: broken O2–N3; formed C1–O2
barrier: 32.1 ± 2.1 kcal/mol
reaction energy: -33.6 ± 0.6 kcal/mol

reactant: FC1=C(F)[NH:2]O[CH:1]1Cl
product: Fc1c(F)[n:2]o[c:1]1Cl.[H:3][H:4]
bonds: broken C1–H3, N2–H4; formed H3–H4
barrier: 61.6 ± 0.6 kcal/mol
reaction energy: 9.7 ± 0.6 kcal/mol